Isomers, calculated energies in kcal/mol (electronic energies, gas phase; best shapes found; machine-learned potential, ±0.5 kcal/mol)

CN(C)NC(=O)NCCO  0
CN(C)N/C(O)=N\CCO  17
CN(C)/N=C(\[O-])[NH2+]CCO  24

CC#C/C=C\C=O  0
C=C=C=C/C=C\O  15
CC#CC=C=CO  26
C/C=C1C=C\1C=O  31
CC=C=CC#CO  35
CC#C/C=C\[C]O  55

O=C(NB(O)O)Nc1ccc(C(F)(F)F)cc1  0
OB(O)/N=C(/O)Nc1ccc(C(F)(F)F)cc1  21
[O-]/C(=N\c1ccc(C(F)(F)F)cc1)[NH2+]B(O)O  36

CC(=O)C(Cl)C=O  0
CC(Cl)(C=O)C=O  3
CC(O)(Cl)C=C=O  5
CC1(Cl)OC=CO1  8
C=C(Cl)C(O)C=O  10
C[C@]1(Cl)O[C@H]1C=O  20
CC1(Cl)O/C1=C/O  40

CCC(=O)OCCSN  0
C=C(CO)OCCSN  34
NSCCOC1(O)CC1  38

C=NCNC(C)NSS  0
CC(NSS)N1CN1C  23
CC([NH2+]S[S-])N1CN1C  41